Computed activation energies (gas phase, electronic energies; relative to separate molecules; closed-shell steps only; from a machine-learned potential, ±0.03 eV)

COC(C)(CCl)CBr
→ COCC(C)(Cl)CBr: Ea = 2.46 eV
→ CCC(Br)(CCl)OC: Ea = 2.50 eV
→ COC(C)(Cl)CCBr: Ea = 2.67 eV
→ C=C(CCl)CBr.CO: Ea = 2.96 eV  (loss of methanol)
→ C/C(=C/Cl)CBr.CO: Ea = 2.99 eV  (loss of methanol)
→ C/C(=C/Br)CCl.CO: Ea = 3.02 eV  (loss of methanol)
→ C/C(=C\Br)CCl.CO: Ea = 3.04 eV  (loss of methanol)
→ C/C(=C\Cl)CBr.CO: Ea = 3.08 eV  (loss of methanol)

* * *

C=C=C(C)C(C)(CC)NC
→ CC#CC.CC/C(C)=N/C: Ea = 1.96 eV
→ C=C.C=C/C(C)=C(\C)NC: Ea = 2.33 eV  (loss of ethylene)
→ C=C/C(C)=C(/C)CC.C=N: Ea = 2.34 eV
→ C#C[C-](C)C(C)(CC)[NH2+]C: Ea = 2.37 eV  ([1,5] hydrogen shift)
→ CN[C@]1(C)C(C)=CC[C@H]1C: Ea = 4.56 eV
→ CCC1(NC)CCC=C1C: Ea = 4.63 eV
→ CCC1(C)C(C)=CCN1C: Ea = 4.75 eV

* * *

C=C1CCC1P.O=CC1=NOO1
→ O=C[C@]1(CC2=CC[C@@H]2P)NOO1: Ea = 1.63 eV  (addition)
→ C=C1CCC1POCC1=NOO1: Ea = 2.32 eV  (addition)